NC(=O)/C=C/O with 7 partners: lowest calculated barriers found (electronic energies, gas phase; reactants and products apart; closed-shell steps only; machine-learned potential, ±3 kJ/mol)

| partner | products | barrier (kJ/mol) | reaction energy (kJ/mol) |
|---|---|---|---|
| dimethylborane | CB(C)C(CO)C(N)=O | 27 | -125 |
| dimethylamine | CN(C)C(O)/C=C(/N)O | 39 | -19 |
| methanethiol | CSC(O)/C=C(/N)O | 85 | +4 |
| 1,3-butadiene | NC(=O)[C@@H]1CC=CC[C@H]1O | 92 | -178 |
| hydrogen cyanide | N=CC(C=O)C(N)=O | 100 | -61 |
| aniline | NC(=O)[C@@H](C=O)[C@H]1C=C(N)C=CC1 | 153 | +18 |
| hydrazine | C=CO.NNC(N)=O | 304 | -28 |